Calculated reactions, lowest barriers found (electronic energies, gas phase; products apart; closed-shell steps only; from a machine-learned potential)

reaction, barrier, reaction energy (eV)
O/N=C(/[SiH3])Cc1ccc(F)cc1>>Fc1ccc(C=C=N[SiH3])cc1.O,2.59 ± 0.09,-1.02 ± 0.04
O/N=C(/[SiH3])Cc1ccc(F)cc1>>O=N[C@]1([SiH3])C[C@@]12C=CC(F)=CC2,2.64 ± 0.04,+2.22 ± 0.04
O/N=C(/[SiH3])Cc1ccc(F)cc1>>O/N=C1\CC2=CC([SiH2]1)C(F)=CC2,3.02 ± 0.04,+1.90 ± 0.04
O/N=C(/[SiH3])Cc1ccc(F)cc1>>Cc1ccc(F)cc1.[O-][N+]#C[SiH3],3.04 ± 0.04,+0.76 ± 0.04
O/N=C(/[SiH3])Cc1ccc(F)cc1>>FC1=C[C@H]2ON=C([SiH3])C[C@@H]2C=C1,3.57 ± 0.04,+1.14 ± 0.04
CS[C@](O)(CC=O)[C@H](O)F>>CSC(O)(C=O)CC=O.F,1.96 ± 0.03,+0.61 ± 0.03
CS[C@](O)(CC=O)[C@H](O)F>>CS.O=CCC(=O)C(O)F,2.35 ± 0.03,+0.70 ± 0.03
COC(=O)/C=C(\C(=O)[O-])C1CCC1>>COC(C=C=O)(C(=O)[O-])C1CCC1,2.51 ± 0.02,+0.96 ± 0.02
C=C(C)/C(=C\N)CN>>CC(C)=C(C=N)CN,1.30 ± 0.02,-0.08 ± 0.02
C=C(C)/C(=C\N)CN>>C=C(C)/C=C/N.C=N,3.37 ± 0.09,+0.93 ± 0.02
O=C1C2=C(N2)C1S>>O=C(C=S)C1=[C-][NH2+]1,0.62 ± 0.02,-1.58 ± 0.02
C/C(F)=N\O>>C/C(F)=[NH+]\[O-],2.52 ± 0.02,+0.67 ± 0.02
C/C(F)=N\O>>C=C=NO.F,3.56 ± 0.02,+1.42 ± 0.02
C/C(F)=N\O>>CC(F)N=O,3.58 ± 0.02,+0.77 ± 0.02
C/C(F)=N\O>>C=C(F)N=O.[H][H],3.61 ± 0.02,+2.41 ± 0.02
O=CC/C=N\O>>O=N[C@H]1C[C@H]1O,1.54 ± 0.02,+1.36 ± 0.02
O=CC/C=N\O>>OC1CC=NO1,1.62 ± 0.02,-0.37 ± 0.02
O=CC/C=N\O>>C=CN=O.C=O,3.19 ± 0.02,+1.94 ± 0.02
C#CC/C(=N\O)c1cccs1>>C#CC.[O-]N=C=C1C=CC=[S+]1,3.25 ± 0.03,+1.38 ± 0.03
C#CC/C(=N\O)c1cccs1>>O/N=C1\C=C=CC12CC=CS2,4.64 ± 0.09,+2.21 ± 0.09
C/C=N\O>>C/C=[NH+]\[O-],2.41 ± 0.01,+0.43 ± 0.01
C/C=N\O>>C[C]NO,3.34 ± 0.01,+1.81 ± 0.01
C/C=N\O>>C.C#[N+][O-],3.48 ± 0.01,+1.37 ± 0.01
C[C@H](F)[C@H]1OOCC[C@H]1CF>>C[C@H](F)[C@@H](O)[C@H](CF)CC=O,1.94 ± 0.09,-2.38 ± 0.03
C[C@H](F)[C@H]1OOCC[C@H]1CF>>C[C@H](F)[C@@]1(O)OCC[C@H]1CF,2.92 ± 0.03,-2.68 ± 0.03
C[Si](C)(C#N)CC=C=O>>C[Si](C)(C#N)OC1=CC1,2.76 ± 0.03,+0.79 ± 0.03
C[Si](C)(C#N)CC=C=O>>C=CC(=O)N=C=[Si](C)C,2.85 ± 0.03,+2.37 ± 0.03
C[Si](C)(C#N)CC=C=O>>C[Si]1(C#N)CC=C(O)C1,3.20 ± 0.03,-0.42 ± 0.03
C[Si](C)(C#N)CC=C=O>>C[Si]1(C)C=CC(=O)N=C1,3.43 ± 0.03,+0.38 ± 0.03
C[Si](C)(C#N)CC=C=O>>C[Si]1(C)CC(=C=O)C1=N,3.74 ± 0.03,+1.08 ± 0.03
CC#CC1(C(C)C)OP1F>>CC#C/C(C(C)C)=[P+](/[O-])F,1.49 ± 0.09,-0.07 ± 0.03
CC#CC1(C(C)C)OP1F>>C=C=C=C(OPF)C(C)C,2.88 ± 0.03,+0.63 ± 0.03
CC#CC1(C(C)C)OP1F>>CC1CC(C)C23OP2(F)=C13,3.27 ± 0.03,-0.84 ± 0.03
CC#CC1(C(C)C)OP1F>>CC#CC(=O)P(F)C(C)C,3.47 ± 0.03,+0.30 ± 0.03